Isomers by computed energy, kJ/mol (electronic energies, gas phase; best shapes found; from a machine-learned potential, ±2 kJ/mol)

CC1=CC(O)SC1 < CC(C)=CSC=O < C=C(C)C(S)C=O < C=C(C)C(=S)CO < C=C(C)/C(S)=C\O < C=C(C)[C@@H]1S[C@@H]1O < C/C(=C/C=S)CO
0, 15, 56, 63, 67, 71, 79